Calculated barriers (gas phase, no zero-point energy; relative to separate molecules; closed-shell steps only; ±3 kJ/mol)

{
 "reactant": "C=C(P)C(N)CCN",
 "reactions_kj_mol": [
  {
   "product": "C[C@@]1(P)NCC[C@H]1N",
   "barrier": 226
  },
  {
   "product": "CC(=P)C(N)CCN",
   "barrier": 281,
   "type": "[1,3] hydrogen shift"
  },
  {
   "product": "C=C(P)/C=C/CN.N",
   "barrier": 311,
   "type": "loss of ammonia"
  },
  {
   "product": "C#CC(N)CCN.P",
   "barrier": 350
  }
 ]
}

* * *

{
 "reactant": "CCC(C)C(N)=C=O",
 "reactions_kj_mol": [
  {
   "product": "C[C@@H]1CC[C@@]1(N)C=O",
   "barrier": 195
  },
  {
   "product": "CC[C@@H]1C[C@]1(N)C=O",
   "barrier": 201
  },
  {
   "product": "C=CCC.NC#CO",
   "barrier": 283
  },
  {
   "product": "CC/C=C(\\N)C(C)=O",
   "barrier": 297,
   "type": "[1,3] shift of a group"
  },
  {
   "product": "CCC(C)C=N.[C-]#[O+]",
   "barrier": 305,
   "type": "loss of carbon monoxide"
  }
 ]
}

* * *

{
 "reactant": "C/C(=C(\\[O-])O)c1cccs1",
 "reactions_kj_mol": [
  {
   "product": "CC(C(=O)[O-])c1cccs1",
   "barrier": 150,
   "type": "[1,3] hydrogen shift"
  },
  {
   "product": "CC(=C=O)C1(O)C=C[CH-]S1",
   "barrier": 272,
   "type": "[1,3] shift of a group"
  }
 ]
}

* * *

{
 "reactant": "C/N=C(C)/C(O)=C(/C)O",
 "reactions_kj_mol": [
  {
   "product": "CN/C(C)=C(/O)C(C)=O",
   "barrier": 10,
   "type": "[1,5] hydrogen shift"
  },
  {
   "product": "C/N=C(\\C)C(O)C(C)=O",
   "barrier": 251,
   "type": "[1,3] hydrogen shift"
  },
  {
   "product": "C.CN=C=C(O)C(C)=O",
   "barrier": 321,
   "type": "loss of methane"
  }
 ]
}

* * *

{
 "reactant": "C=CN.S=C1OCCO1",
 "reactions_kj_mol": [
  {
   "product": "N=CCC1(S)OCCO1",
   "barrier": 81,
   "type": "addition"
  },
  {
   "product": "C=CNC1(S)OCCO1",
   "barrier": 125,
   "type": "addition"
  },
  {
   "product": "N=CCSC1OCCO1",
   "barrier": 194,
   "type": "addition"
  },
  {
   "product": "NC1COCCOC1=S",
   "barrier": 241
  },
  {
   "product": "C=C(N)C1(S)OCCO1",
   "barrier": 266,
   "type": "addition"
  }
 ]
}

* * *

{
 "reactant": "C[C@@H](CO)[C@@H](O)/C=C/N",
 "reactions_kj_mol": [
  {
   "product": "C=CN.CC(C=O)CO",
   "barrier": 279
  },
  {
   "product": "C/C(=C/C=C/N)CO.O",
   "barrier": 280,
   "type": "loss of water"
  },
  {
   "product": "C[C@H]1CO[C@@H](CN)[C@@H]1O",
   "barrier": 292
  },
  {
   "product": "C[C@@H](CO)[C@@H](O)CC=N",
   "barrier": 299,
   "type": "[1,3] hydrogen shift"
  },
  {
   "product": "CC(C=C=CN)CO.O",
   "barrier": 347,
   "type": "loss of water"
  },
  {
   "product": "CCCO.N/C=C/C=O",
   "barrier": 368
  }
 ]
}

* * *

{
 "reactant": "C/C=N/C#CBr.C[C@@]1(P)N[C@@H]1N",
 "reactions_kj_mol": [
  {
   "product": "C/C=N/C(=[C-]\\Br)[PH2+][C@]1(C)N[C@@H]1N",
   "barrier": 116,
   "type": "addition"
  },
  {
   "product": "C[C@H](NC#CBr)N[C@H]1N[C@@]1(C)P",
   "barrier": 134,
   "type": "addition"
  }
 ]
}

* * *

{
 "reactant": "NC1=NCC1=O.OCC1(F)CN1",
 "reactions_kj_mol": [
  {
   "product": "N/C=N/CC(=O)N1CC1(F)CO",
   "barrier": 181
  }
 ]
}